Calculated relative energies of isomers, kcal/mol (gas phase, no zero-point energy; best shapes found; ±0.4 kcal/mol)

CB(O)C(C)=O  0.0
CC(=O)CBO  1.4
C=C(O)B(C)O  4.7
CB1OC1(C)O  29.3
C=[B-](O)C(C)=[OH+]  38.0